Lowest calculated barriers found (electronic energies, gas phase; relative to the pair in contact; products in contact; from a machine-learned potential)

# C=C/C=C\C#CC.[OH3+]
1. O.[CH2+]/C=C\CC#CC; Ea = 14 ± 1 kJ/mol, ΔE -5 ± 1 kJ/mol


# C=C/C=C/c1ccco1.[O-]O
1. C=C/C=C/c1[c-]cco1.OO; Ea = 25 ± 2 kJ/mol, ΔE 19 ± 2 kJ/mol
2. C=CC([CH-]c1ccco1)OO; Ea = 49 ± 2 kJ/mol, ΔE 1 ± 2 kJ/mol
3. C(=C\C1CO1)/c1ccco1.[OH-]; Ea = 82 ± 2 kJ/mol, ΔE -148 ± 2 kJ/mol


# C=C/C=C\OC(F)(F)F.[O-]O
1. C=C/C=[C-]\OC(F)(F)F.OO; Ea = 12 ± 3 kJ/mol, ΔE -11 ± 3 kJ/mol
2. OO.[CH2-]C=C=COC(F)(F)F; Ea = 31 ± 3 kJ/mol, ΔE 15 ± 3 kJ/mol